Loss of methane, calculated (gas phase, no zero-point energy; closed-shell steps only)

barrier in kcal/mol
CO[C@@](O)(C#N)CN[Si@H](C)N | C.CO[C@@]1(C#N)CN[Si@@H](N)O1 | 47.8 ± 0.8
C/C=C\NB(O)C(C)(C)N | C.C/C=C\NB(O)C(C)=N | 78.1 ± 2.1
C[SiH2]C(C)(C)C(O)SO | C.CC1(C)[SiH2]OSC1O | 49.7 ± 0.6
COP(C)C(C)N | C.COP(C)C=N | 81.3 ± 2.1
CC(=C=CO)C(F)Cl | C.O=CC#CC(F)Cl | 86.5 ± 0.6
CCCC(N)=C=C(C)CC | C.CCC#CC(=N)CCC | 80.6 ± 0.7
C[SiH](O)CC(C)(C)F | C.C/C(F)=C\[SiH](C)O | 109.4 ± 0.6
C/[N+](=C\CF)C(C)(C)C | C.C=[N+]1C(CF)C1(C)C | 112.0 ± 0.9
CC(C)=C(N)C(C)(C)CN | C.C=C=C(N)C(C)(C)CN | 106.6 ± 2.1
CC(C)(CF)C1=CC1 | C.CC(CF)=C1C=C1 | 81.7 ± 2.1
BC(=C=C)CC(C)O | BC(=C=C)CC=O.C | 91.4 ± 0.6
C/C(=N\O)NC(C)O | C.C/C(=N\O)NC=O | 85.4 ± 0.6